Computed reactions, easiest found (gas phase, electronic energies; products apart; closed-shell steps only)

**O=C(O)CC#CC1CCC1**

| product | reaction energy (kcal/mol) | barrier (kcal/mol) | kind |
|---|---|---|---|
| O=C(O)C1C=C1C1CCC1 | 13.6 ± 0.4 | 70.3 ± 0.4 |  |
| Oc1ccc(C2CCC2)o1 | -11.3 ± 0.4 | 77.3 ± 0.4 |  |
| OC1C=C=C(C2CCC2)O1 | 55.9 ± 0.4 | 87.2 ± 0.5 |  |

* * *

**ClC#CCCc1ccccc1**

| product | reaction energy (kcal/mol) | barrier (kcal/mol) | kind |
|---|---|---|---|
| C=C=C(Cl)C1C=CC=CC1=C | 25.1 ± 0.8 | 47.2 ± 0.8 | [3,3] sigmatropic shift |
| ClC1=C=CCc2ccccc21.[H][H] | 49.2 ± 0.8 | 83.7 ± 0.8 | loss of hydrogen |
| ClC1=C=CCC2=CC=CC1C2 | 29.3 ± 0.8 | 86.2 ± 0.8 |  |
| ClC1=C=CCC12C=CC=CC2 | 57.2 ± 0.8 | 99.0 ± 0.8 |  |
| ClC1=CCC=C2C=CC=CC12 | -12.7 ± 0.8 | 101.0 ± 0.8 |  |

* * *

**CC(C)CC#CC(N)=O**

| product | reaction energy (kcal/mol) | barrier (kcal/mol) | kind |
|---|---|---|---|
| CC(C)CC#CC(=N)O | 11.0 ± 0.6 | 45.9 ± 0.6 | [1,3] hydrogen shift |
| C=C=CC(N)=O.C=CC | 23.4 ± 0.7 | 61.1 ± 0.7 | loss of propene |
| C#CCC(C)C.N=C=O | 16.0 ± 0.6 | 71.5 ± 0.6 | loss of isocyanic acid |
| CC(C)C=C=C=C=O.N | 40.9 ± 0.6 | 73.0 ± 0.6 | loss of ammonia |